Computed barriers and reaction energies (electronic energies, gas phase; relative to separate molecules; closed-shell steps only; from a machine-learned potential, ±0.9 kcal/mol)

N#C/C=N\C[OH:1].O=C[C:2](CO)=[O:3] → N#C/C=N\C[O:1][C:2](C=O)(CO)[OH:3] (addition): broken O1-H4; formed O1-C2, H4-O3; barrier 38.7 kcal/mol, ΔE -14.1 kcal/mol

O=CC(=O)C[OH:3].OC/N=C\[C:2]#[N:1] → O=CC(=O)C[O:3][C:2](/C=N\CO)=[NH:1] (addition): broken O3-H4; formed N1-H4, C2-O3; barrier 57.4 kcal/mol, ΔE -8.7 kcal/mol


C[C:1]1=N[C:2]1(O)S.N[NH:3]CCNO → C/[C:1](=N/[C-:2](O)S)[NH+:3](N)CCNO (two become one): broken C1-C2; formed C1-N3; barrier 40.7 kcal/mol, ΔE +6.3 kcal/mol